Computed reactions and their energies (electronic energies, gas phase; relative to separate molecules; products apart, ions in contact; closed-shell steps only; from a machine-learned potential)

Start: C=CCC[O+]=C

| product | reaction energy (kcal/mol) |
|---|---|
| C=O.[CH2+]C1CC1 | 14.2 ± 0.2 |
| C=O.[CH2+]/C=C\C | 6.8 ± 0.2 |
| [CH2+]/C=C\COC | 8.4 ± 0.2 |
| [CH2+]/C=C/COC | 7.2 ± 0.3 |

Start: C[C@@H](CN)C[C@@H](O)C[C@H](C)O

| product | reaction energy (kcal/mol) |
|---|---|
| CC(C)CN.CC(O)CC=O | 17.1 ± 0.8 |

Start: COC(=O)CC=N

| product | reaction energy (kcal/mol) |
|---|---|
| C#N.C=C(O)OC | 32.9 ± 0.5 |
| CO/C(O)=C\C=N | 22.7 ± 0.5 |
| COC1(O)CC=N1 | 30.9 ± 0.5 |
| C#N.COC(C)=O | 6.8 ± 0.5 |
| C=O.N=CC[C]O | 89.2 ± 0.5 |

Start: CC(=N)O.c1ccoc1

| product | reaction energy (kcal/mol) |
|---|---|
| CC(=O)NC1CC=CO1 | -14.8 ± 0.6 |
| CC(=O)NC1C=COC1 | -13.1 ± 0.6 |
| CC(=N)OC1CC=CO1 | -1.4 ± 0.6 |

Start: CC(C)CC1C[NH2+]C1=O

| product | reaction energy (kcal/mol) |
|---|---|
| CC(C)C[CH+]CC(N)=O | 13.2 ± 0.6 |
| CC(C)CC1C[NH+]=C1O | -5.0 ± 0.6 |

Start: N=C(CCl)C1CC1

| product | reaction energy (kcal/mol) |
|---|---|
| C/C=C/C(=N)CCl | -7.2 ± 0.5 |
| C=CCC(=N)CCl | -3.5 ± 0.5 |
| NC(CCl)=C1CC1 | 13.2 ± 0.5 |
| CCl.N#CC1CC1 | 8.0 ± 0.5 |

Start: C#CC(N)(NC)OC

| product | reaction energy (kcal/mol) |
|---|---|
| C=C=C(N)NC.C=O | 10.1 ± 0.6 |
| C#CC(=N)NC.CO | 5.1 ± 0.6 |
| C#C/C(N)=N/C.CO | 7.8 ± 0.6 |
| C#C/C(N)=N\C.CO | 6.0 ± 0.6 |
| C#C/C(=N/C)OC.N | 14.3 ± 0.6 |

Start: FC1=CCC2(Cl)CC2=C1

| product | reaction energy (kcal/mol) |
|---|---|
| C=C1C=C(F)[C@@H]2C[C@]12Cl | -20.6 ± 0.6 |
| FC1=CC2=C(C2)CC1Cl | 14.1 ± 0.6 |
| Cl.FC1=CC2=C(C=C1)C2 | 1.6 ± 0.6 |
| FC1=CC2=CC2(Cl)CC1 | 2.9 ± 0.6 |
| FC1=C[C@@]23C[C@]2(Cl)[C@H]3C1 | 5.5 ± 0.6 |

Start: COCC(C)=N.N

| product | reaction energy (kcal/mol) |
|---|---|
| COCC(C)(N)N | -12.6 ± 0.5 |
| CC(=N)N.[CH2-][OH+]C | 83.3 ± 0.5 |
| CC(=N)N.COC | -0.8 ± 0.5 |
| C.COCC(=N)N | -4.9 ± 0.5 |

Start: CC(=O)NCC=N.NO

| product | reaction energy (kcal/mol) |
|---|---|
| CC(O)(NCC=N)ON | 3.5 ± 0.6 |
| CC(=O)ON.N=CCN | 4.3 ± 0.6 |
| CC(=O)NCC(N)ON | -19.8 ± 0.6 |
| CC(O)(NO)NCC=N | 5.2 ± 0.6 |
| CC(=O)NCC(N)NO | -19.1 ± 0.6 |

Start: C[C@@]1([C@@](N)(S)Br)CCOC1

| product | reaction energy (kcal/mol) |
|---|---|
| Br.CC1(C(N)=S)CCOC1 | 1.7 ± 0.7 |
| CC1(C(=[NH2+])S)CCOC1.[Br-] | 3.8 ± 0.8 |
| C[C@@]1([C@@]([NH3+])([S-])Br)CCOC1 | 14.5 ± 0.7 |
| CC1(C(=N)Br)CCOC1.S | 11.7 ± 0.7 |
| C[C@@]1(S)CCOC[C@]1(N)Br | -2.8 ± 0.7 |

Start: CC=N.[N-]=[N+]=N

| product | reaction energy (kcal/mol) |
|---|---|
| CC(N)N=[N+]=[N-] | -17.7 ± 0.4 |
| C=CN.[N-]=[N+]=N | 3.0 ± 0.4 |
| CC1NN=NN1 | -9.3 ± 0.4 |
| CCNN=[N+]=[N-] | 11.1 ± 0.4 |